Loss of ammonia, calculated (gas phase, electronic energies; products apart; closed-shell steps only; ±3 kJ/mol)

reaction energy, barrier in kJ/mol
- CN(N)C1CC1=S → C/N=C1/CC1=S.N: -1, 246
- CO/C(C)=C(\F)CN → C=C(F)C(=C)OC.N: 33, 250
- C=C(C)C(C)(N)CCC → C=C(C)C(=C)CCC.N: 55, 300
- CO[C@@H]1[C@H](C)CCN1N → COC1=NCCC1C.N: -98, 325
- CC(=O)CONN(N)O → CC(=O)CONN=O.N: -25, 176
- CCPCC(N)F → CCP/C=C/F.N: 97, 293